[R]C1C=CCC1 with ozone (addition): calculated barriers for 5 substituents R (gas phase, no zero-point energy; relative to separate molecules; lowest routes found; ±8 kJ/mol)

R = 2-thienyl: C1=CC(c2cccs2)CC1.O=[O+][O-] → OOO[C@@H]1CC=C[C@H]1c1cccs1

barrier relative to R = H, reaction energy (kJ/mol)
- 2-thienyl  +4  -200
- dimethylamino  +5  -196
- hydroxy  +9  -199
- 4-chlorophenyl  +4  -200
- H  0  -201
(R = H: 85 kJ/mol)